Isomers by computed energy, kcal/mol (gas phase, no zero-point energy; best shapes found; from a machine-learned potential, ±0.7 kcal/mol)

| isomer | energy |
|---|---|
| N#C[C@@]1(CCl)OC[C@H]1O | 0.0 |
| N#C[C@@]1(O)[C@H](Cl)[C@H]1CO | 1.2 |
| N#C[C@@](O)(CCl)[C@@H]1CO1 | 3.3 |

| isomer | energy |
|---|---|
| N#CCCC(=O)C1CCCO1 | 0.0 |
| N#CCCC(=O)/C=C/CCO | 7.1 |
| O=C1CC=C=NC(CCO)C1 | 36.6 |